Computed activation energies (gas phase, no zero-point energy; machine-learned potential, ±3 kJ/mol)

product, barrier (kJ/mol)

# C[C@@H]1[C@@H](Cl)SC=C(O)[C@H]1O
CC1=CSC=C(O)C1O.Cl	159  (loss of hydrogen chloride)
C[C@@H]1[C@@H](Cl)SC[C@@]2(O)O[C@@H]12	276
CC1=CC(O)=CSC1Cl.O	296  (loss of water)
C[C@H]1[C@H]([O-])[C@@H](O)C=[S+][C@@H]1Cl	310  ([1,3] hydrogen shift)